Calculated relative energies of isomers, kcal/mol (electronic energies, gas phase; best shapes found; from a machine-learned potential)

| isomer | energy |
|---|---|
| C[C@H]1[C@@H]2C[C@H](O)O[C@@H]2[C@@]1(C)F | 0.0 |
| C/C(F)=C(C)\C=C\OC(C)O | 11.9 ± 0.8 |
| C[C@H]1O[C@H]2C[C@@](C)(O1)[C@]2(C)F | 16.3 ± 0.8 |
| CC1=C[C@H](O[C@H](C)O)[C@@]1(C)F | 18.9 ± 0.8 |

| isomer | energy |
|---|---|
| [SiH3]CC(Cl)c1ccco1 | 0.0 |
| Cl[C@H]1C[SiH2][C@@H]2C=CO[C@@H]12 | 5.9 ± 0.6 |
| [SiH3]C/C=C1/C=CC(Cl)O1 | 8.7 ± 0.6 |
| [SiH3]C/C=C1\C=CC(Cl)O1 | 10.6 ± 0.6 |
| Cl[C@H]1C[SiH2][C@]12C=CCO2 | 16.8 ± 0.6 |
| Cl[C@H]1C[SiH2][C@@H]2C=C1OC2 | 23.5 ± 0.6 |

| isomer | energy |
|---|---|
| S=C1N=CN=NC1Br | 0.0 |
| C=N/C([S-])=C(/Br)[N+]#N | 2.5 ± 0.6 |
| S=C1N2CN=NC12Br | 15.4 ± 0.6 |
| S=C1C(Br)=NN2CN12 | 19.6 ± 0.6 |
| C=N/N=C(/Br)C1=NS1 | 31.2 ± 0.6 |
| [S-]C1=NCN=[N+]=C1Br | 36.6 ± 2.2 |

| isomer | energy |
|---|---|
| CC(Cl)c1ccco1 | 0.0 |
| ClCCc1ccco1 | 0.3 ± 0.6 |
| ClC/C=C1/C=CCO1 | 14.0 ± 0.6 |
| Cl[C@H]1C[C@@]12C=CCO2 | 32.1 ± 0.6 |
| O=CCC=C=CCCl | 34.9 ± 0.6 |

| isomer | energy |
|---|---|
| CCCC(Cl)C(=O)OC | 0.0 |
| CCCC(OC)C(=O)Cl | 12.7 ± 0.6 |
| CO[C@H]1O[C@@H](C)C[C@H]1Cl | 14.9 ± 0.6 |
| CCC/C(Cl)=C(\O)OC | 27.3 ± 0.6 |

| isomer | energy |
|---|---|
| N/C=N/C(S)NCO | 0.0 |
| NCON(C=S)CN | 32.0 ± 0.6 |
| NCN1OCNC1S | 39.3 ± 0.6 |
| C=NC(S)N(O)CN | 46.5 ± 0.6 |
| NC[NH+]1OCNC1[S-] | 53.6 ± 0.6 |
| NCN1OC[NH2+]C1[S-] | 58.7 ± 0.6 |